Computed reactions, easiest found (gas phase, no zero-point energy; products apart)

Reactant: CB1CCCC1
Product: C=CCCBC
Reaction energy: 26 ± 1 kcal/mol
Barrier: 47 ± 1 kcal/mol

Reactant: CB1CCCC1
Product: C=BCCCC
Reaction energy: 39 ± 1 kcal/mol
Barrier: 64 ± 1 kcal/mol

Reactant: CB1CCCC1
Product: C=CCB(C)C
Reaction energy: 14 ± 1 kcal/mol
Barrier: 84 ± 2 kcal/mol

Reactant: CB1CCCC1
Product: CB1C=CCC1.[H][H]
Reaction energy: 28 ± 1 kcal/mol
Barrier: 93 ± 1 kcal/mol